Calculated reactions, lowest barriers found (gas phase, no zero-point energy; relative to separate molecules; from a machine-learned potential)

Reactions of N=C(CF)N=O.NCOCl
1. NC(CF)(N=O)NCOCl; ΔE = -84 ± 3 kJ/mol, barrier 200 ± 3 kJ/mol

Reactions of FC1[C-]2[S+]3NC213
1. N=C1C(=S)C1F; ΔE = -187 ± 3 kJ/mol, barrier 104 ± 9 kJ/mol